Computed reactions, easiest found (electronic energies, gas phase; reactants and products apart; closed-shell steps only; from a machine-learned potential)

{"reactant": "C=CCC(O)CC(C)(C)C", "reactions_kj_mol": [{"product": "C=CC.CC(C)(C)CC=O", "barrier": 186, "reaction_energy": 58, "error": 2, "type": "loss of propene"}, {"product": "C=CC/C=C/C(C)(C)C.O", "barrier": 298, "reaction_energy": 56, "error": 2, "type": "loss of water"}, {"product": "CC(C)(C)CC1CCCO1", "barrier": 320, "reaction_energy": -35, "error": 2}, {"product": "C=CC/C=C\\C(C)(C)C.O", "barrier": 329, "reaction_energy": 73, "error": 2, "type": "loss of water"}, {"product": "C=CCC=O.CC(C)(C)C", "barrier": 373, "reaction_energy": 58, "error": 2}]}

{"reactant": "CC(C)=NC#N.F[C@H]1O[C@H]2P[C@@H]12", "reactions_kj_mol": [{"product": "CC(C)N=C=NP1[C@H]2[C@@H](F)O[C@H]21", "barrier": 197, "reaction_energy": -86, "error": 4, "type": "addition"}]}

{"reactant": "C=C(/C=C(\\C)P)NC", "reactions_kj_mol": [{"product": "C=C(P)/C=C(\\C)NC", "barrier": 153, "reaction_energy": 1, "error": 2, "type": "[1,5] hydrogen shift"}, {"product": "C/N=C(C)\\C=C(/C)P", "barrier": 256, "reaction_energy": -12, "error": 2, "type": "[1,3] hydrogen shift"}, {"product": "C/N=C1\\C[C@H]1[C@H](C)P", "barrier": 303, "reaction_energy": 82, "error": 9}]}

{"reactant": "COCC[C@H](O)[C@@H]1CO1", "reactions_kj_mol": [{"product": "COCCC(O)CC=O", "barrier": 254, "reaction_energy": -99, "error": 9}, {"product": "COCCC(O)C(C)=O", "barrier": 267, "reaction_energy": -120, "error": 9}, {"product": "CCOC.O=CC1CO1", "barrier": 396, "reaction_energy": 70, "error": 2}]}

{"reactant": "C1=CCC=C1.C=C=CC(N)=O", "reactions_kj_mol": [{"product": "NC(=O)/C=C1/C[C@H]2C=C[C@@H]1C2", "barrier": 100, "reaction_energy": -169, "error": 3, "type": "[4+2] cycloaddition"}, {"product": "C=CC(C(N)=O)C1C=CC=C1", "barrier": 122, "reaction_energy": -139, "error": 3, "type": "addition"}, {"product": "C=C1C=C(N)O[C@H]2CC=C[C@@H]12", "barrier": 128, "reaction_energy": -113, "error": 3, "type": "[4+2] cycloaddition"}, {"product": "C#CC(C(N)=O)C1CC=CC1", "barrier": 156, "reaction_energy": -76, "error": 3, "type": "addition"}]}

{"reactant": "O=NC1=NNCC1=S", "reactions_kj_mol": [{"product": "O=Nc1n[nH]cc1S", "barrier": 206, "reaction_energy": -93, "error": 2, "type": "[1,3] hydrogen shift"}, {"product": "O/N=C1\\N=NCC1=S", "barrier": 341, "reaction_energy": -34, "error": 3, "type": "[1,5] hydrogen shift"}, {"product": "O=NC1=C(S)CN=N1", "barrier": 366, "reaction_energy": 8, "error": 9, "type": "[1,5] hydrogen shift"}, {"product": "O/N=C1/N=NCC1=S", "barrier": 371, "reaction_energy": -42, "error": 2, "type": "[1,5] hydrogen shift"}]}

{"reactant": "C#C[C@](F)(Cl)[C@H](F)CC", "reactions_kj_mol": [{"product": "CCC(F)C(F)=C=CCl", "barrier": 237, "reaction_energy": -1, "error": 3, "type": "[1,3] shift of a group"}, {"product": "C#C/C(F)=C(\\F)CC.Cl", "barrier": 256, "reaction_energy": 63, "error": 3, "type": "loss of hydrogen chloride"}, {"product": "C/C=C/F.C=C=C(F)Cl", "barrier": 260, "reaction_energy": 119, "error": 3}, {"product": "C#CC(F)(Cl)/C=C/C.F", "barrier": 273, "reaction_energy": 52, "error": 3, "type": "loss of hydrogen fluoride"}, {"product": "C#C/C(Cl)=C(/F)CC.F", "barrier": 289, "reaction_energy": 31, "error": 3, "type": "loss of hydrogen fluoride"}, {"product": "CCC(F)C(Cl)=C=CF", "barrier": 290, "reaction_energy": 1, "error": 3, "type": "[1,3] shift of a group"}, {"product": "C=C1CC[C@@H](F)[C@@]1(F)Cl", "barrier": 327, "reaction_energy": -140, "error": 9}, {"product": "C#C[C@@](F)(CC)[C@@H](F)Cl", "barrier": 360, "reaction_energy": -7, "error": 3}]}

{"reactant": "CC=C=C(C)N(C)N(C)C", "reactions_kj_mol": [{"product": "C/C=C(\\C(C)=N\\C)N(C)C", "barrier": 226, "reaction_energy": -155, "error": 9, "type": "[1,3] shift of a group"}]}

{"reactant": "CC1=C(OC=S)C(C)(N)N1", "reactions_kj_mol": [{"product": "CC(=N)/C(OC=S)=C(\\C)N", "barrier": 68, "reaction_energy": -84, "error": 3, "type": "ring opening"}, {"product": "CC(=N)/C(OC=S)=C(/C)N", "barrier": 107, "reaction_energy": -107, "error": 3, "type": "ring opening"}, {"product": "CC1=C2O[C@H](S)N[C@@]2(C)N1", "barrier": 180, "reaction_energy": 59, "error": 3}, {"product": "CC1=C(OC=S)C(C)([NH3+])[N-]1", "barrier": 224, "reaction_energy": 185, "error": 3, "type": "[1,3] hydrogen shift"}, {"product": "CC1=C2OCSNC2(C)N1", "barrier": 295, "reaction_energy": 29, "error": 3}]}

{"reactant": "C=C=CCl.CP(C)C", "reactions_kj_mol": [{"product": "CP(C)C[C@H]1C[C@@H]1Cl", "barrier": 308, "reaction_energy": -124, "error": 3}, {"product": "C=C=CCP(C)C.Cl", "barrier": 327, "reaction_energy": -37, "error": 2}]}

{"reactant": "C=C=C[Si](C)(C)C.S", "reactions_kj_mol": [{"product": "C[Si](C)(C)/C=C/CS", "barrier": 168, "reaction_energy": -119, "error": 9, "type": "addition"}, {"product": "C=C(S)C[Si](C)(C)C", "barrier": 191, "reaction_energy": -127, "error": 2, "type": "addition"}, {"product": "C=CC(S)[Si](C)(C)C", "barrier": 197, "reaction_energy": -117, "error": 9, "type": "addition"}, {"product": "C/C(S)=C\\[Si](C)(C)C", "barrier": 211, "reaction_energy": -130, "error": 3, "type": "addition"}, {"product": "C/C(S)=C/[Si](C)(C)C", "barrier": 223, "reaction_energy": -133, "error": 3, "type": "addition"}]}

{"reactant": "C/C(Cl)=C1/N(C)C12CO2", "reactions_kj_mol": [{"product": "C=N/C(=C(/C)Cl)C1CO1", "barrier": 175, "reaction_energy": -118, "error": 3}, {"product": "C/C(Cl)=C1\\C(=O)CN1C", "barrier": 183, "reaction_energy": -205, "error": 9}, {"product": "C=O.CN=C=C=C(C)Cl", "barrier": 232, "reaction_energy": -18, "error": 9, "type": "loss of formaldehyde"}, {"product": "C=C(Cl)C1=C(CO)N1C", "barrier": 257, "reaction_energy": 39, "error": 3}, {"product": "COCC1=NC/1=C(/C)Cl", "barrier": 361, "reaction_energy": -26, "error": 3}]}